Calculated relative energies of isomers, kcal/mol (electronic energies, gas phase; best shapes found; from a machine-learned potential, ±0.7 kcal/mol)

isomer,energy
CC[C@]1(C=N)NS[C@@H](C)O1,0
CCC(O)(C=N)NCC=S,6
C=CSNC(O)(C=N)CC,9
C=CSN[C@]1(CC)O[C@@H]1N,22

isomer,energy
COCCN(C)C(=O)CS(C)=O,0
COCCN(C)/C([O-])=C/[S+](C)O,15
COCCN(C)/C([O-])=C\[S+](C)O,25
[CH2-][S+](O)CC(=O)N(C)CCOC,29
COCC/N=C(\[O-])C[S+](C)OC,47
C/N=C(/[O-])C[S+](C)OCCOC,57

isomer,energy
CCC1(C=O)CP1,0
C#CCPOCC,23
CCO[C@H]1[C@@H]2CP21,25
CCO/C=C1/CP1,29

isomer,energy
C=C1[C@H]2C(=S)[C@@H]12,0
C=C=CC1=CS1,12
C=C1C=C2SC12,31